Computed reactions, easiest found (gas phase, no zero-point energy; reactants and products apart; closed-shell steps only)

product, barrier, reaction energy (kJ/mol)

O=C(O)/C=[O+]\[O-]
O=C1OC1OO	42 ± 1	0 ± 1
O=C(O)C1OO1	113 ± 1	-81 ± 1
O[C@@]12OO[C@@H]1O2	124 ± 1	+88 ± 1
O=C1OOC1O	163 ± 1	-92 ± 1

Fc1ccc(C2C=CCC2)cc1
C=C/C=C(\C)c1ccc(F)cc1	356 ± 4	+44 ± 4

OC1C=CCC1
OC1=CC=CC1.[H][H]	262 ± 1	+121 ± 1
C1=CCC=C1.O	268 ± 1	+35 ± 1
C1C[C@@H]2O[C@@H]2C1	302 ± 1	+37 ± 1
O[C@H]1[C@H]2CC[C@@H]12	314 ± 8	+128 ± 1
CC/C=C\C=O	361 ± 1	+22 ± 1
C=CCCC=O	361 ± 1	+33 ± 1

CC(=O)C1C=CCC1
C[C@@]1(O)[C@@H]2C=CC[C@@H]21	207 ± 1	+79 ± 1
C1=CCC=C1.CC=O	257 ± 2	+105 ± 1
C/C(O)=C1/C=CCC1	282 ± 1	+27 ± 1
C=C1O[C@@H]2CC[C@H]1C2	286 ± 8	+25 ± 1
C=C(O)C1C=CCC1	289 ± 1	+48 ± 1
O=C1C[C@@H]2CC[C@H]1C2	294 ± 9	-48 ± 1
C1=CCCC1.C=C=O	315 ± 1	+122 ± 1
C.O=C=C1C=CCC1	346 ± 2	+105 ± 1

CC1=C([C@@H](O)N=O)O[C@H]1C
C/C=C(\C)C(=O)C(O)N=O	107 ± 3	-108 ± 3
C=C1[C@H](C)O[C@]12[C@@H](O)N2O	142 ± 3	+31 ± 3
C[C@@H]1O[C@]2(O[C@H]2N=O)[C@H]1C	252 ± 3	+25 ± 3
CC#CC(O)N=O.CC=O	292 ± 3	+75 ± 3

C/N=C\C(=O)O.C=C(C#N)CN
C=N[C@@H](C(=O)O)[C@@](C)(C#N)CN	128 ± 4	-103 ± 4
C/N=C\C(=O)OCC(C#N)CN	164 ± 4	-54 ± 4

[BH3-][OH+]CCBr
BOCCBr.[H][H]	114 ± 1	-52 ± 1
BO.CCBr	260 ± 2	-152 ± 1
C=CBr.[BH3-][OH2+]	297 ± 2	+83 ± 1

CC(C=O)C=O.CC1=CCP1O
C/C(C=O)=C\OC1(C)CCP1O	135 ± 4	-70 ± 4
C/C(C=O)=C\O[C@@H]1CP(O)[C@H]1C	143 ± 4	-74 ± 4
C[C@@H](C=O)[C@@H](O)[C@@]1(C)C=CP1O	153 ± 4	-60 ± 4
C=C1[C@@H](OC[C@@H](C)C=O)CP1O	190 ± 4	-12 ± 4